Lowest calculated barriers found (gas phase, no zero-point energy; products apart; machine-learned potential, ±0.02 eV)

product, barrier, reaction energy (eV)

CC(=O)CC(=O)C#N
C=C(O)C#N.C=C=O	2.37	1.40
C/C(O)=C/C(=O)C#N	2.47	-0.29
CC(=O)/C=C(\O)C#N	2.78	-0.28
CC(=O)/C=C(/O)C#N	2.78	0.17
C=C1CC(O)(C#N)O1	2.87	1.00
C=C(O)CC(=O)C#N	3.04	0.43
C=C1CC(=O)C(=N)O1	3.24	0.26
N=C1CC(=O)CC1=O	3.94	-0.24